Lowest calculated barriers found (electronic energies, gas phase; products apart; closed-shell steps only)

product, barrier, reaction energy (kcal/mol)

CSCCC(/C=C/S)CCS
CSCC[C@@H]1CCS[C@@H]1CS	51.4 ± 0.8	-19.0 ± 0.8
C=S.CSCCC(C)/C=C/S	90.6 ± 0.8	26.8 ± 0.8

---

C=C1CCC(=S)C1Cl
S=C1C=C(CCl)CC1	44.5 ± 2.1	-10.3 ± 0.6  ([1,3] shift of a group)
C=C1CSC(=C)C1Cl	55.5 ± 2.1	0.3 ± 0.6  ([3,3] sigmatropic shift)
C=C1CC=C(S)C1Cl	61.4 ± 0.6	-0.8 ± 0.6  ([1,3] hydrogen shift)
S=C1CC/C(=C\Cl)C1	64.5 ± 2.1	-2.0 ± 0.6  ([1,3] shift of a group)
C[C@@]12C[C@@H]1C(=S)[C@@H]2Cl	77.5 ± 2.1	20.8 ± 0.6
C#CCC/C(S)=C\Cl	79.0 ± 0.6	31.5 ± 0.6

---

CCC1(OC)CCC1
C=C.C=C(CC)OC	69.3 ± 2.0	19.1 ± 0.3  (retro-[2+2] cycloaddition)
C=CC(C)(CC)OC	80.3 ± 2.0	-1.5 ± 0.3
C/C=C(\CCC)OC	102.5 ± 0.3	-5.9 ± 0.3

---

CCC(=O)OC1=CCCS1
CC=C=O.OC1=CCCS1	67.8 ± 0.7	35.4 ± 0.7
C/C=C\C(=S)OC(=O)CC	71.5 ± 0.7	9.9 ± 0.7
C=CCC(=S)OC(=O)CC	72.2 ± 0.8	11.7 ± 0.7
C/C=C(/O)OC1=CCCS1	77.0 ± 0.7	24.5 ± 0.7  ([1,3] hydrogen shift)

---

N/C(Br)=C\Cl
Br.N=C=CCl	48.9 ± 0.4	29.8 ± 0.4  (loss of hydrogen bromide)

---

O=CC1OCNCC1=O
C=NCC(=O)C(O)C=O	51.9 ± 0.6	6.8 ± 0.7
O[C@@H]1OC2=CNCO[C@@H]21	61.1 ± 0.6	27.5 ± 0.6
O=CC1=C(O)CNCO1	62.7 ± 0.6	-2.3 ± 0.6  ([1,3] hydrogen shift)
O=C1CNCO/C1=C/O	63.5 ± 0.6	-5.3 ± 0.6  ([1,3] hydrogen shift)
O=C[C@@H]1OCN2C[C@@]12O	67.7 ± 0.6	16.9 ± 0.6
C=O.O=CC1NCC1=O	68.3 ± 0.6	32.5 ± 0.6  (loss of formaldehyde)
O=CC1OCNC=C1O	72.2 ± 0.6	7.3 ± 0.6  ([1,3] hydrogen shift)